Lowest calculated barriers found (gas phase, no zero-point energy; products apart, ions in contact; closed-shell steps only; from a machine-learned potential)

CO/C([O-])=C/c1ccc(F)cc1

| product | barrier (kcal/mol) | reaction energy (kcal/mol) |
|---|---|---|
| CO.[O-]C#Cc1ccc(F)cc1 | 49.3 ± 0.8 | 24.0 ± 0.8 |
| [CH2-][OH+]/C([O-])=C/c1ccc(F)cc1 | 84.2 ± 0.9 | 70.6 ± 0.8 |
| CO/C=C(\[O-])c1ccc(F)cc1 | 105.1 ± 0.8 | 26.1 ± 0.8 |

C/C(=N\C(=N)O)C1(C)OC1=O

| product | barrier (kcal/mol) | reaction energy (kcal/mol) |
|---|---|---|
| CC(=O)/C(C)=N/C(=N)O.[C-]#[O+] | 30.0 ± 0.8 | -13.8 ± 0.8 |
| CC(=N)C1(C)OC1=O.N=C=O | 45.5 ± 0.8 | 2.2 ± 0.8 |
| C=C(N=C=N)C1(C)OC1=O.O | 59.0 ± 0.8 | 24.4 ± 0.8 |
| C/C(=N\C#N)C1(C)OC1=O.O | 74.7 ± 0.8 | 15.0 ± 0.8 |

CC1(CCl)CNCN1

| product | barrier (kcal/mol) | reaction energy (kcal/mol) |
|---|---|---|
| CC1(Cl)CCNCN1 | 55.1 ± 0.6 | -8.6 ± 0.6 |
| C=NC(C)(CN)CCl | 60.4 ± 0.6 | 10.3 ± 0.6 |
| C=NCC(C)(N)CCl | 61.9 ± 0.6 | 5.9 ± 0.6 |
| C/C(=C/Cl)CNCN | 66.8 ± 0.6 | 12.2 ± 0.6 |
| C=C(CCl)CNCN | 71.9 ± 0.6 | 14.1 ± 0.6 |
| CC1=NCNC1.CCl | 80.2 ± 0.6 | 13.2 ± 0.6 |
| C.ClCC1=NCNC1 | 100.2 ± 0.6 | 12.0 ± 0.6 |

CS/N=C1\C(Cl)=CC1C

| product | barrier (kcal/mol) | reaction energy (kcal/mol) |
|---|---|---|
| C/C=C/C(Cl)=C=NSC | 37.4 ± 0.6 | 5.6 ± 0.6 |
| C=S.CC1C=C(Cl)C1=N | 59.8 ± 0.6 | 19.9 ± 0.6 |
| CS/N=C1/[C@]2(C)C[C@]12Cl | 78.1 ± 2.1 | 25.2 ± 0.6 |
| CSNC1=C(Cl)C=C1C | 87.5 ± 0.7 | 38.2 ± 0.6 |

C[C@@H](F)[C@@]1(O)CCO1

| product | barrier (kcal/mol) | reaction energy (kcal/mol) |
|---|---|---|
| CC(F)C(=O)CCO | 39.6 ± 0.6 | -12.5 ± 0.6 |
| C=C.CC(F)C(=O)O | 58.5 ± 0.6 | -2.9 ± 0.6 |
| C=C(O)C(C)F.C=O | 61.2 ± 0.6 | 18.7 ± 0.6 |
| C=CC1(O)CCO1.F | 61.6 ± 0.6 | 18.3 ± 0.6 |
| CC1CCOC1=O.F | 65.1 ± 0.6 | -25.9 ± 0.6 |

O=P(O)(O)OCC(O)Br

| product | barrier (kcal/mol) | reaction energy (kcal/mol) |
|---|---|---|
| OP1(O)(O)OCC(Br)O1 | 18.7 ± 0.6 | 6.9 ± 0.6 |
| Br.O=CCOP(=O)(O)O | 37.6 ± 0.7 | 12.0 ± 0.7 |
| O.O=P1(O)OCC(Br)O1 | 53.7 ± 0.6 | 14.2 ± 0.6 |